Isomers, calculated energies in kcal/mol (gas phase, electronic energies; best shapes found; ±0.7 kcal/mol)

COC(=O)NOC(O)CO  0
CO[C@@]1(O)NO[C@@H](O)CO1  13
COC(O)(NO)OCC=O  22

CC(=N)CCPN  0
C/C(CCP)=N\N  29
CC1(NN)CCP1  37

CO/C(CNCO)=N/C#N  0
CO/C(CCNO)=N/C#N  27
CO/C(CC[NH2+][O-])=N/C#N  47

O=NOC(=O)/C=C/C(O)B(O)O  0
O=C(/C=C/C(O)B(O)O)[N+](=O)[O-]  10
O=C=C[C@@H](ON=O)[C@H](O)B(O)O  12

CCC(C#N)(CO)OC  0
COC1(C)COCC1=N  9
COCC(C)(C#N)OC  11
COCC1(C)[C]NCO1  39

COC[C@@](N)(O)[C@H](Cl)C=S  0
COCC(N)(O)/C(Cl)=C\S  2
COC[C@]1(O)N[C@@H](S)[C@H]1Cl  4